Calculated reactions, lowest barriers found (gas phase, electronic energies; reactants and products apart; closed-shell steps only; machine-learned potential)

**C=CSSC=C.CC(=S)N(C)F**
  C=CSS[C@@H](CF)[C@]1(C)SN1C   ΔE -43.2 ± 0.9 kcal/mol, barrier 50.4 ± 0.8 kcal/mol
**C=NN(C)C(=C)NS**
  C#N.C/N=C(\C)NS   ΔE -19.9 ± 0.6 kcal/mol, barrier 38.7 ± 0.7 kcal/mol
  C#N.C/N=C(/C)NS   ΔE -20.4 ± 0.6 kcal/mol, barrier 39.4 ± 0.6 kcal/mol
  C=N[NH+](C)C(=C)[N-]S   ΔE 36.3 ± 0.6 kcal/mol, barrier 46.5 ± 0.6 kcal/mol
  CN1[N-]CC/C1=[NH+]/S   ΔE 6.3 ± 0.6 kcal/mol, barrier 48.5 ± 0.6 kcal/mol
  C=NN(C)/C(C)=N\S   ΔE -4.9 ± 0.6 kcal/mol, barrier 55.4 ± 0.6 kcal/mol
  C=C1N(S)CNN1C   ΔE -5.8 ± 0.6 kcal/mol, barrier 57.2 ± 2.1 kcal/mol
  C#N.C=C(NC)NS   ΔE -12.1 ± 0.6 kcal/mol, barrier 62.5 ± 0.6 kcal/mol
**N#CC1CNO1.O=C(S)Br**
  N=C(OC(=S)Br)C1CNO1   ΔE 5.7 ± 0.7 kcal/mol, barrier 20.9 ± 0.7 kcal/mol
  N=C(SC(=O)Br)C1CNO1   ΔE -12.1 ± 0.7 kcal/mol, barrier 41.1 ± 0.7 kcal/mol
**CPC1=C(C)C1.O=C=NSC=O**
  CC1=C(P(C)N(C=O)SC=O)C1   ΔE -24.7 ± 0.9 kcal/mol, barrier 43.0 ± 0.8 kcal/mol
**CC[C@@]12CC[C@@H]1[C@@H](P)O2**
  CC[C@@]1(O)CC[C@@H]1C=P   ΔE -11.5 ± 0.6 kcal/mol, barrier 44.8 ± 0.6 kcal/mol
  CCC(=O)CC/C=C/P   ΔE -26.0 ± 0.6 kcal/mol, barrier 46.5 ± 0.6 kcal/mol
  CCC1=CCC1.O=CP   ΔE 14.0 ± 0.6 kcal/mol, barrier 58.9 ± 0.6 kcal/mol
  CCC1(OC=P)CCC1   ΔE -3.9 ± 0.6 kcal/mol, barrier 73.7 ± 0.6 kcal/mol
**C=CN(C)C(C)(N)SC**
  C=CN(C)C(C)=N.CS   ΔE 6.2 ± 0.7 kcal/mol, barrier 32.6 ± 0.6 kcal/mol
  C/C=N/C.CSC(C)=N   ΔE 4.4 ± 0.6 kcal/mol, barrier 40.5 ± 0.7 kcal/mol
  C/C=N\C.CSC(C)=N   ΔE 8.0 ± 0.6 kcal/mol, barrier 46.9 ± 0.7 kcal/mol
  C/C=N\C.C=C(N)SC   ΔE 16.6 ± 0.6 kcal/mol, barrier 51.3 ± 0.6 kcal/mol
  C=CNC.CSC(C)=N   ΔE 8.8 ± 0.6 kcal/mol, barrier 59.4 ± 0.6 kcal/mol
  C=CN(C)C(=C)SC.N   ΔE 14.0 ± 0.6 kcal/mol, barrier 71.6 ± 0.6 kcal/mol
  C.C=CN(C)C(=N)SC   ΔE 6.2 ± 0.6 kcal/mol, barrier 88.3 ± 0.6 kcal/mol
**C=C(C)CCCl.OCOOF**
  CC(CCCl)COCOOF   ΔE -13.0 ± 0.8 kcal/mol, barrier 55.7 ± 0.8 kcal/mol
**C#CC(Cl)N(C)NC**
  CNN(C)C=C=CCl   ΔE -2.7 ± 0.6 kcal/mol, barrier 28.2 ± 0.6 kcal/mol
  C/N=N\C.C=C=CCl   ΔE 18.0 ± 0.6 kcal/mol, barrier 48.7 ± 0.6 kcal/mol
  CN[N+]1(C)C=[C-]C1Cl   ΔE 50.4 ± 0.6 kcal/mol, barrier 57.4 ± 0.6 kcal/mol
  CNN1C=C(Cl)CC1   ΔE -33.8 ± 0.6 kcal/mol, barrier 64.5 ± 0.6 kcal/mol
**C[C@@H]1N[C@@H](C)[C@H](C)O1**
  C/C=N/[C@@H](C)[C@H](C)O   ΔE 6.3 ± 0.6 kcal/mol, barrier 58.9 ± 0.6 kcal/mol
  C=CN[C@@H](C)[C@H](C)O   ΔE 12.0 ± 0.6 kcal/mol, barrier 60.5 ± 0.6 kcal/mol
  C=C[C@H](C)N[C@@H](C)O   ΔE 13.8 ± 0.6 kcal/mol, barrier 69.0 ± 0.6 kcal/mol
  C=C[C@H](C)O[C@H](C)N   ΔE 15.7 ± 0.6 kcal/mol, barrier 70.7 ± 0.6 kcal/mol
  C=CO[C@@H](C)[C@H](C)N   ΔE 18.2 ± 0.6 kcal/mol, barrier 85.9 ± 0.6 kcal/mol
  C/C=N/CC.CC=O   ΔE 24.0 ± 0.6 kcal/mol, barrier 106.0 ± 0.6 kcal/mol
  C[C@@H]1NCC[C@H](C)O1   ΔE -1.9 ± 0.6 kcal/mol, barrier 119.3 ± 0.6 kcal/mol
**F[C@@H](Br)[C@@H]1CC12CC2**
  F[C@@H]1CC2(CC2)[C@@H]1Br   ΔE -8.9 ± 0.6 kcal/mol, barrier 54.0 ± 0.6 kcal/mol
  F[C@H]1[C@H](Br)CC12CC2   ΔE -10.8 ± 0.6 kcal/mol, barrier 57.1 ± 0.6 kcal/mol
  F/C=C/C1(CBr)CC1   ΔE -12.7 ± 0.6 kcal/mol, barrier 59.0 ± 2.1 kcal/mol
  Br/C=C1\CC12CC2.F   ΔE 24.2 ± 0.6 kcal/mol, barrier 75.2 ± 0.6 kcal/mol
  FC1(C/C=C/Br)CC1   ΔE -10.7 ± 0.6 kcal/mol, barrier 79.4 ± 0.6 kcal/mol
  F[C@H]1[C@H](CBr)C12CC2   ΔE 2.3 ± 0.6 kcal/mol, barrier 80.1 ± 0.7 kcal/mol
**C=C1NC1(C)N(C)C**
  C=C1[N-]C1(C)[NH+](C)C   ΔE 27.4 ± 0.6 kcal/mol, barrier 42.5 ± 0.6 kcal/mol
  C=C/N=C(/C)N(C)C   ΔE -24.2 ± 0.6 kcal/mol, barrier 69.2 ± 0.6 kcal/mol
  C=C/N=C(\C)N(C)C   ΔE -28.6 ± 0.6 kcal/mol, barrier 71.3 ± 0.6 kcal/mol
**BrC12CN1[C]O2.O=c1cc(O)so1**
  BrC12CN1[C]O2.O=C1CC(=O)SO1   ΔE -7.3 ± 0.9 kcal/mol, barrier 21.7 ± 0.9 kcal/mol
  O=c1cc(O[C]OC2(Br)CN2)so1   ΔE -37.5 ± 0.9 kcal/mol, barrier 24.5 ± 0.9 kcal/mol